Calculated relative energies of isomers, kJ/mol (electronic energies, gas phase; best shapes found)

C=NC1=C(N)COC1  0
C/N=C1/COC=C1N  0
C/N=C1/COCC1=N  15 ± 2
C=[NH+][C-]1COCC1=N  85 ± 2
C[N-]C1=COCC1=[NH2+]  118 ± 9
C=NC(=C)C(=[NH2+])C[O-]  206 ± 3

C=C(C)/C=C(/Br)C#CSC  0
CSC#CC1(Br)C=C(C)C1  38 ± 3
C=C1C[C@@]2(Br)/C(=C\SC)[C@@H]12  61 ± 3